[R]C=CCCl with cyanomethanide (hydrogen transfer between molecules): computed barriers against R (electronic energies, gas phase; relative to the pair in contact; products in contact; lowest routes found; ±0.7 kcal/mol)

R = chloro: Cl/C=C/CCl.[CH2-]C#N → CC#N.Cl/C=C/[CH-]Cl

barrier relative to R = H, reaction energy (kcal/mol)
methoxy: +5.8, +10.6
acetyl: -3.2, -23.0
tert-butyl: +3.0, +10.4
difluoromethyl: -0.9, -5.8
trifluoromethyl: -6.1, -11.6
H: 0.0, +4.3
2-furyl: +1.6, -6.6
ethyl: +5.1, +8.8
chloro: +0.1, +2.6
cyclopropyl: +4.2, +10.1
(R = H: 13.4 kcal/mol)